Calculated reactions, lowest barriers found (electronic energies, gas phase; reactants and products apart; closed-shell steps only; from a machine-learned potential)

{"reactant": "C=C[C@](CC)(CN)[C@@H]1CO1", "reactions_kcal_mol": [{"product": "C=CC(CC)(CN)CC=O", "barrier": 65.1, "reaction_energy": -21.8, "error": 2.1}, {"product": "CC[C@]1([C@@H]2CO2)CN[C@@H]1C", "barrier": 75.5, "reaction_energy": 3.7, "error": 0.7}, {"product": "C=C[C@@H](CC)[C@@H]1CO1.C=N", "barrier": 98.4, "reaction_energy": 21.9, "error": 0.7}]}

{"reactant": "CCCNCCO", "reactions_kcal_mol": [{"product": "C=CNCCC.O", "barrier": 74.9, "reaction_energy": 8.2, "error": 0.5, "type": "loss of water"}, {"product": "C=CC.NCCO", "barrier": 78.1, "reaction_energy": 17.7, "error": 0.5, "type": "loss of propene"}, {"product": "C=C.CNCCO", "barrier": 87.3, "reaction_energy": 27.2, "error": 0.5, "type": "loss of ethylene"}, {"product": "C=O.CCCNC", "barrier": 94.4, "reaction_energy": 22.3, "error": 0.5, "type": "loss of formaldehyde"}]}

{"reactant": "C=NC/C=C(\\C)N=O", "reactions_kcal_mol": [{"product": "C#N.C=CC(C)N=O", "barrier": 47.4, "reaction_energy": 6.6, "error": 0.6, "type": "loss of hydrogen cyanide"}, {"product": "C#[N+]CC/C(C)=N/[O-]", "barrier": 53.7, "reaction_energy": 36.9, "error": 2.1, "type": "[1,4] hydrogen shift"}, {"product": "C=[N+]=CC/C(C)=N/[O-]", "barrier": 59.6, "reaction_energy": 28.0, "error": 2.1, "type": "[1,2] hydrogen shift"}]}

{"reactant": "C[C@]1(C#N)S[C@H]1NN", "reactions_kcal_mol": [{"product": "CC(S)(C#N)/C=N/N", "barrier": 27.3, "reaction_energy": -2.5, "error": 0.6}, {"product": "CC(=C=N)S/C=N\\N", "barrier": 50.5, "reaction_energy": 17.5, "error": 0.6}, {"product": "C/C(C#N)=C(\\S)NN", "barrier": 51.4, "reaction_energy": -4.3, "error": 2.1}, {"product": "CC1(/C=N/N)SC1=N", "barrier": 54.9, "reaction_energy": 9.4, "error": 0.6}, {"product": "C[C@]12S[C@H]1NNC2=N", "barrier": 64.0, "reaction_energy": -5.0, "error": 0.6}, {"product": "C=C(C#N)C(S)NN", "barrier": 68.9, "reaction_energy": 5.3, "error": 2.1}]}

{"reactant": "C/C(O)=N\\N.NNC(=O)F", "reactions_kcal_mol": [{"product": "C/C(O)=N\\NC(O)(F)NN", "barrier": 40.9, "reaction_energy": -0.6, "error": 0.7, "type": "addition"}]}

{"reactant": "CC1CCC1=C=CN", "reactions_kcal_mol": [{"product": "C=CCCC#CCN", "barrier": 49.8, "reaction_energy": 0.2, "error": 0.6}, {"product": "C#CC1=C(C)CC1.N", "barrier": 63.5, "reaction_energy": 14.0, "error": 0.6, "type": "loss of ammonia"}, {"product": "C#CC1=CCC1C.N", "barrier": 64.7, "reaction_energy": 17.3, "error": 0.6, "type": "loss of ammonia"}, {"product": "CCC(C)C#CC=N", "barrier": 64.9, "reaction_energy": -8.8, "error": 0.6}, {"product": "CC1=C(/C=C\\N)CC1", "barrier": 81.6, "reaction_energy": -18.7, "error": 0.6, "type": "[1,3] hydrogen shift"}]}

{"reactant": "C=CCCCC=C1C=CC(=[NH2+])C=C1", "reactions_kcal_mol": [{"product": "C1=CC23C=CC1=CCCCC2C[NH2+]3", "barrier": 76.0, "reaction_energy": 34.8, "error": 0.9}]}

{"reactant": "C=NC1(Br)[C@H](C)[C@H]1C", "reactions_kcal_mol": [{"product": "C[C@H]1C(=NCBr)[C@@H]1C", "barrier": 41.4, "reaction_energy": 9.7, "error": 0.7, "type": "[1,3] shift of a group"}, {"product": "C=N/C(=C/C)C(C)Br", "barrier": 42.9, "reaction_energy": -7.2, "error": 0.6}, {"product": "C=CC(C)/C(Br)=N/C", "barrier": 46.4, "reaction_energy": -10.2, "error": 0.6}, {"product": "Br.C=NC1=C(C)C1C", "barrier": 51.0, "reaction_energy": 44.6, "error": 0.6, "type": "loss of hydrogen bromide"}]}